Easiest reactions found, calculated (gas phase, electronic energies; reactants and products apart; closed-shell steps only)

reaction, barrier, reaction energy (eV)
CCC(C)(C[SiH3])OC>>C=C(CC)C[SiH3].CO  2.75 ± 0.02  0.74 ± 0.02
CCC(C)(C[SiH3])OC>>COC1(C)CC[SiH2]C1.[H][H]  3.65 ± 0.02  0.52 ± 0.02
CCC(C)(C[SiH3])OC>>CCCC(C)(O)C[SiH3]  4.67 ± 0.09  -0.50 ± 0.02
N/C=N/C(N)CO>>N[C@@H]1CO[C@H](N)N1  2.14 ± 0.02  0.03 ± 0.02
N/C=N/C(N)CO>>N=CNC(N)CO  2.18 ± 0.02  0.03 ± 0.02
N/C=N/C(N)CO>>C=O.N/C=N/CN  2.65 ± 0.02  1.06 ± 0.02
N/C=N/C(N)CO>>C=C(N)/N=C/N.O  3.39 ± 0.02  0.31 ± 0.02
C=C(/C=C(\C)C(=C)CC)CCl>>C=C(/C=C(\C)CCl)C(=C)CC  1.70 ± 0.03  -0.05 ± 0.03
C=C(/C=C(\C)C(=C)CC)CCl>>C=C(CCl)C1CC(CC)=C1C  1.89 ± 0.03  0.24 ± 0.03
NSC1=CCC1=O>>C=CC(=C=O)SN  1.25 ± 0.02  -0.08 ± 0.02
NSC1=CCC1=O>>N.O=C1C=CC1=S  2.87 ± 0.02  0.38 ± 0.02
NSC1=CCC1=O>>OC12CC=C1SN2  3.01 ± 0.02  2.01 ± 0.02
NSC1=CCC1=O>>NSC1=CC=C1O  4.14 ± 0.02  2.10 ± 0.02
C[BH2-]/[O+]=C(\C)CO>>C=C(CO)OBC.[H][H]  1.20 ± 0.02  -0.07 ± 0.02
C[BH2-]/[O+]=C(\C)CO>>C[BH2-][OH+]/C(C)=C/O  3.12 ± 0.02  0.72 ± 0.02
CC[C@@](N)(C(=O)O)[C@@H](C)S>>CC=S.CCC(N)=C(O)O  2.13 ± 0.03  1.97 ± 0.03
CC[C@@](N)(C(=O)O)[C@@H](C)S>>CCC(=N)C(C)S.O.[C-]#[O+]  3.04 ± 0.03  1.35 ± 0.03
CC[C@@](N)(C(=O)O)[C@@H](C)S>>C/C=C(\C(=O)O)C(C)S.N  3.11 ± 0.03  0.73 ± 0.03
CC[C@@](N)(C(=O)O)[C@@H](C)S>>CC=S.CCC(N)C(=O)O  3.18 ± 0.03  1.07 ± 0.03
CC[C@@](N)(C(=O)O)[C@@H](C)S>>CC[C@H](N)[C@@H](C)S.O=C=O  3.76 ± 0.03  -0.14 ± 0.03
CC[C@@](N)(C(=O)O)[C@@H](C)S>>CCC(=N)C(=O)O.CCS  4.43 ± 0.03  0.80 ± 0.03
C=C(N)SC1CC(=S)O1>>C=CSC(=C)N.O=C=S  1.14 ± 0.03  -0.64 ± 0.03
C=C(N)SC1CC(=S)O1>>NC(=S)CC(=S)CC=O  1.23 ± 0.03  -0.88 ± 0.03
C=C(N)SC1CC(=S)O1>>CC(N)=S.S=C1C=CO1  1.72 ± 0.03  1.05 ± 0.03
C=C(N)SC1CC(=S)O1>>CC(=N)SC1CC(=S)O1  2.62 ± 0.03  -0.22 ± 0.03
CC(C)(O)CBr.OC1=CCNO1>>CC(C)(CBr)OC1(O)CCNO1  1.25 ± 0.04  -0.96 ± 0.04
CC(C)(O)CBr.OC1=CCNO1>>CC(C)(O)CBr.O=C1CCNO1  2.23 ± 0.04  -1.07 ± 0.04
NO/C=C(\F)C=O>>NOC1OC=C1F  2.10 ± 0.02  1.20 ± 0.02
NO/C=C(\F)C=O>>O/C=C(/F)C1NO1  2.89 ± 0.02  0.47 ± 0.02
CCN1N(F)CC1(C)CO>>C=NF.CC/N=C(/C)CO  2.23 ± 0.09  0.11 ± 0.03
CC1(C(=O)Cl)N=CCCC1=S>>C[C@@]12C(=S)CC=CN1[C@@]2(O)Cl  2.24 ± 0.03  1.29 ± 0.03
CC1(C(=O)Cl)N=CCCC1=S>>CC1(C(=O)Cl)N=CCC=C1S  2.62 ± 0.03  0.00 ± 0.03
CC1(C(=O)Cl)N=CCCC1=S>>C=C(C(=O)Cl)C(=S)CCC=N  3.01 ± 0.03  0.75 ± 0.03
CC1(C(=O)Cl)N=CCCC1=S>>C=C/N=C(\C)C(=O)Cl.C=C=S  3.21 ± 0.03  1.98 ± 0.03
CC1(C(=O)Cl)N=CCCC1=S>>C=C/N=C(/C)C(=O)Cl.C=C=S  3.28 ± 0.04  2.06 ± 0.03
CC1(C(=O)Cl)N=CCCC1=S>>CC1(C(=O)Cl)N[C]CCC1=S  3.52 ± 0.03  1.59 ± 0.03
CC1(C(=O)Cl)N=CCCC1=S>>C/C(=N/CCC=C=S)C(=O)Cl  4.02 ± 0.04  1.05 ± 0.03
CCC(N)(F)N(CO)C[SiH3]>>CCC(=N)N(CO)C[SiH3].F  1.15 ± 0.03  0.26 ± 0.03
CCC(N)(F)N(CO)C[SiH3]>>CCC(N)(F)N1CO[SiH2]C1.[H][H]  1.94 ± 0.03  -0.23 ± 0.03
CCC(N)(F)N(CO)C[SiH3]>>C=O.CCC(N)(F)NC[SiH3]  2.03 ± 0.03  0.78 ± 0.03
CCC(N)(F)N(CO)C[SiH3]>>CCC(N)(F)[NH+](CO)C[SiH2-]  2.45 ± 0.03  1.93 ± 0.03
CCC(N)(F)N(CO)C[SiH3]>>CCC(N)(F)N(CO)[SiH2]C  3.28 ± 0.03  -1.37 ± 0.03